Loss of methanethiol, calculated (gas phase, no zero-point energy; products apart; closed-shell steps only; ±3 kJ/mol)

(reaction energy, barrier; kJ/mol)
- CS[Si@](C)(CCl)[C@@H](O)CS → CS.CS[Si](C)(C=O)CCl: +93, 388
- C=CC(N)S/N=C(/C)SC → C=CC1NC(C)=NS1.CS: +15, 189
- C=C(C)C(=N)C(O)SC → C=C(C)C(=N)C=O.CS: +75, 226
- CCC#CN(C=O)SC → CC=C=C=NC=O.CS: +89, 273